Calculated reaction energies (electronic energies, gas phase; products apart; closed-shell steps only; ±0.6 kcal/mol)

reactant: CCC/C([NH2:1])=[CH:2]/[O:3][CH3:4]
product: CCCC(=[NH:1])[CH:2]([OH:3])[CH3:4]
bonds: broken N1–H5, O3–C4; formed C2–C4, O3–H5
reaction energy: -16.3 kcal/mol

reactant: CC[CH2:1]/[C:2]([NH2:3])=[CH:4]/[O:5]C
product: CC[CH2:1][CH:4]=[C:2]=[NH:3].C[OH:5]
bonds: broken C1–C2, N3–H6, C4–O5; formed C1–C4, O5–H6
reaction energy: 24.2 kcal/mol

* * *

reactant: C[CH:1]([NH2:2])[O:3]C(/C(Cl)=C\F)=[O:4]
product: C[CH:1]=[NH:2].F/C=C(/Cl)C(=[O:3])[OH:4]
bonds: broken C1–O3, N2–H5; formed O4–H5
reaction energy: 18.5 kcal/mol

reactant: N[CH:2]([CH3:1])[O:3]C(/C(Cl)=C\F)=[O:4]
product: F/C=C(/Cl)C(=[O:3])[OH:4].N[CH:2]=[CH2:1]
bonds: broken C1–H5, C2–O3; formed O4–H5
reaction energy: 21.5 kcal/mol

reactant: O=C(O[CH:2]([CH3:1])[NH2:3])/C(Cl)=C\F
product: O=C(O[CH:2]=[CH2:1])/C(Cl)=C\F.[NH3:3]
bonds: broken C1–H4, C2–N3; formed N3–H4
reaction energy: 26.4 kcal/mol

* * *

reactant: C[C@]1(O)C[CH:4]=N[C@@H:3]1[O:2][CH3:1]
product: CC1(O)C[CH2:4]N=[CH:3]1.[CH2:1]=[O:2]
bonds: broken C1–H5, O2–C3; formed C4–H5
reaction energy: 15.0 kcal/mol

reactant: CO[C@H]1[N:1]=C[CH2:2][C@:3]1(C)[OH:4]
product: COC([NH:1]C=[CH2:2])[C:3](C)=[O:4]
bonds: broken C2–C3, O4–H5; formed N1–H5
reaction energy: 10.0 kcal/mol

reactant: CO[C@H:1]1N=CC[C@:2]1(C)[OH:3]
product: CO[C:1]1=[C:2](C)CC=N1.[OH2:3]
bonds: broken C1–H4, C2–O3; formed O3–H4
reaction energy: 9.4 kcal/mol

reactant: CO[C@H]1N=C[CH2:1][C@:2]1(C)[OH:3]
product: COC(/N=C\[CH3:1])[C:2](C)=[O:3]
bonds: broken C1–C2, O3–H4; formed C1–H4
reaction energy: 8.3 kcal/mol